Computed reactions, easiest found (electronic energies, gas phase; products apart)

{"reactant": "C/N=C(/N)OC(C)C", "reactions_kj_mol": [{"product": "CNC(=N)OC(C)C", "barrier": 197, "reaction_energy": -23, "error": 2, "type": "[1,3] hydrogen shift"}, {"product": "C=NC(N)=O.CCC", "barrier": 265, "reaction_energy": -2, "error": 2}]}

---

{"reactant": "CCOC1CN=CC=N1", "reactions_kj_mol": [{"product": "CCOC1=NC=CNC1", "barrier": 188, "reaction_energy": -48, "error": 3, "type": "[1,5] hydrogen shift"}, {"product": "C1=NCC=NC1.CC=O", "barrier": 193, "reaction_energy": 32, "error": 3, "type": "loss of acetaldehyde"}, {"product": "CCOC1C=NC=CN1", "barrier": 209, "reaction_energy": -10, "error": 3, "type": "[1,5] hydrogen shift"}, {"product": "CCO.c1cnccn1", "barrier": 232, "reaction_energy": -43, "error": 3, "type": "loss of ethanol"}, {"product": "C1=NCC2OCC[NH+]2[CH-]1", "barrier": 247, "reaction_energy": 151, "error": 9}, {"product": "CCON1C=CN=CC1", "barrier": 268, "reaction_energy": 149, "error": 3, "type": "[1,5] shift of a group"}, {"product": "CCO[C@@H]1C=N[C@@H]2CN21", "barrier": 299, "reaction_energy": 67, "error": 3}, {"product": "C=C.OC1CN=CC=N1", "barrier": 300, "reaction_energy": 76, "error": 3, "type": "loss of ethylene"}, {"product": "CC.O=C1CN=CC=N1", "barrier": 367, "reaction_energy": 0, "error": 3, "type": "loss of ethane"}]}